Easiest reactions found, calculated (gas phase, electronic energies; reactants and products apart; closed-shell steps only; ±0.5 kcal/mol)

Reactions of CC(N=N)C(O)O
1. C/C=N/N.O=CO; activation energy 29.2 kcal/mol, reaction energy -3.1 kcal/mol
2. CC(C=O)N=N.O; activation energy 45.6 kcal/mol, reaction energy +12.5 kcal/mol
3. C/C(=N/N)C(O)O; activation energy 67.5 kcal/mol, reaction energy -6.7 kcal/mol
Reactions of CCC1(N)C=C1.ON1[C@H]2C[C@H]21
1. CC[C@]1(N)C[C@@H]1ON1[C@H]2C[C@H]21; activation energy 47.6 kcal/mol, reaction energy -38.6 kcal/mol